Computed activation energies (electronic energies, gas phase; machine-learned potential, ±3 kJ/mol)

CN/C(N=[C:2]=C=O)=N/[CH3:1]>>CN/C(N=[CH2:1])=N/[CH:2]=C=O
broken C1–H3; formed C2–H3
barrier 72 kJ/mol

C/N=C(\N=[C:1]=C=O)N[CH3:2]>>C/N=C(\[N-][CH:1]=C=O)[NH+]=[CH2:2]
broken C2–H3; formed C1–H3
barrier 143 kJ/mol